Calculated reactions, lowest barriers found (gas phase, electronic energies; products apart; closed-shell steps only; from a machine-learned potential)

C/C(CF)=C(/F)CN

| product | reaction energy (kcal/mol) | barrier (kcal/mol) | kind |
|---|---|---|---|
| C=C(F)C(=C)CF.N | 13.4 ± 0.6 | 61.9 ± 0.6 | loss of ammonia |
| C=C(C)C(F)(F)CN | -10.8 ± 0.6 | 62.7 ± 0.6 | [1,3] shift of a group |
| C=C(C)/C(F)=C/N.F | 2.9 ± 0.6 | 70.5 ± 0.6 | loss of hydrogen fluoride |
| CC(=C=CN)CF.F | 22.9 ± 0.6 | 73.9 ± 0.6 | loss of hydrogen fluoride |
| C=C(F)C(C)(N)CF | -2.7 ± 0.6 | 74.0 ± 2.1 | [1,3] shift of a group |
| C[C@@H](CF)[C@@]1(F)CN1 | 7.6 ± 0.6 | 81.7 ± 0.6 |  |

CC(C#CCl)SCF

| product | reaction energy (kcal/mol) | barrier (kcal/mol) | kind |
|---|---|---|---|
| CC=C=CCl.FC=S | 11.6 ± 0.6 | 40.5 ± 0.6 |  |
| CC=C=C(Cl)SCF | -6.4 ± 0.6 | 53.7 ± 0.6 | [1,3] shift of a group |
| C=S.CC=C=C(F)Cl | 23.3 ± 0.6 | 65.5 ± 0.6 |  |
| C=S.CC(F)C#CCl | 25.6 ± 0.6 | 78.8 ± 2.1 |  |

CC1SCCN(C)S1

| product | reaction energy (kcal/mol) | barrier (kcal/mol) | kind |
|---|---|---|---|
| CNCCSC(C)=S | -2.4 ± 0.6 | 57.1 ± 0.6 |  |
| C[CH-][S+]1SCCN1C | 38.0 ± 0.6 | 60.5 ± 2.1 | [1,2] shift of a group |
| C=CSN(C)CCS | 19.8 ± 0.6 | 69.8 ± 2.1 |  |
| CC1SN1C.CC=S | 37.2 ± 0.6 | 89.1 ± 0.6 |  |

O[C@@H]1OC[C@H](P)CS1

| product | reaction energy (kcal/mol) | barrier (kcal/mol) | kind |
|---|---|---|---|
| O=COCC(P)CS | -4.9 ± 0.6 | 43.0 ± 0.6 |  |
| O=CSCC(P)CO | -0.6 ± 0.6 | 44.8 ± 0.6 |  |
| COC(O)SCC=P | 20.3 ± 0.6 | 98.7 ± 0.6 |  |

C=C(SCCl)C(C)CCF

| product | reaction energy (kcal/mol) | barrier (kcal/mol) | kind |
|---|---|---|---|
| C/C=C(/C)SCCl.C=CF | 23.2 ± 0.7 | 61.2 ± 0.7 |  |
| C=CC(C)C(=C)SCCl.F | 13.6 ± 0.7 | 64.3 ± 0.7 | loss of hydrogen fluoride |
| C[C@@H]1C[C@H](F)[C@@]1(C)SCCl | -0.5 ± 0.7 | 67.7 ± 2.1 |  |
| CC1CCC/C1=[S+]\[CH-]Cl.F | 31.3 ± 0.7 | 83.8 ± 0.7 | loss of hydrogen fluoride |
| C=C=C(C)CCF.SCCl | 35.0 ± 0.7 | 87.2 ± 0.7 |  |

C#CCS[C@@H](ON)[C@H](F)OC

| product | reaction energy (kcal/mol) | barrier (kcal/mol) | kind |
|---|---|---|---|
| C=C=C.COC(F)C(=S)ON | 8.6 ± 0.8 | 45.3 ± 0.8 |  |
| C=C=CON.COC(F)C=S | 25.6 ± 0.8 | 63.6 ± 0.8 |  |